Ring closure (ring of 6), calculated barrier and reaction energy (electronic energies, gas phase; closed-shell steps only; from a machine-learned potential)

barrier, reaction energy in kcal/mol
- CP1=CN=NC=P=1C#CCl → CP1=CN2N=CP=1=C=C2Cl: 32.7 ± 0.7, 31.5 ± 0.7
- C=CC#CC(=O)SN → NSC1=C=C=CCO1: 61.1 ± 0.6, 57.9 ± 0.6
- CC(=S)C#C/N=C/OC=S → CC1=C=C=NC(OC=S)S1: 35.4 ± 0.7, 21.8 ± 0.7
- C=N/C(=C/SS)OC(=C)N=N → C=C1OC(/C=[S+]/S)=NCN1[NH-]: 28.5 ± 0.8, 16.2 ± 2.2
- C=CC(=C=C=O)C(C)Cl → CC(Cl)C1=CCOC#C1: 62.8 ± 0.6, 55.1 ± 0.7
- C=C/C=C(/C)C(=C)C(=O)F → CC1=C(C(=O)F)CCC=C1: 26.6 ± 0.7, -21.9 ± 0.7
- C#C/C=C(C)\C=N\C(C)C → CC1=CN(C(C)C)C=C=C1: 28.5 ± 0.7, 2.5 ± 0.7